Calculated relative energies of isomers, kcal/mol (gas phase, electronic energies; best shapes found; machine-learned potential, ±0.6 kcal/mol)

| isomer | energy |
|---|---|
| C=NOC/C(S)=C(\Cl)CN | 0.0 |
| Cl[C@@]1([C@H]2CONCS2)CN1 | 4.4 |
| C=NOC[C@@H](S)[C@]1(Cl)CN1 | 11.0 |

| isomer | energy |
|---|---|
| BC1=C(C)N(CC)OC1 | 0.0 |
| BC1CCCN(O)C1=C | 7.2 |
| BC1CON(CC)C1=C | 14.7 |
| BC(=C)C(=C)N(O)CC | 22.2 |